CP(C)C#N with 10 partners: lowest calculated barriers found (gas phase, no zero-point energy; reactants and products apart; from a machine-learned potential, ±3 kJ/mol)

- ethanol → CCOC(=N)P(C)C (barrier 220 kJ/mol, reaction energy -31 kJ/mol)
- pyrrole → CP(C)C1=N[C@H]2C=C[C@@H]1N2 (barrier 153 kJ/mol, reaction energy 106 kJ/mol)
- nitrone → C=NC.CP(C)(=O)C#N (barrier 138 kJ/mol, reaction energy -248 kJ/mol)
- aniline → CP(C)C(=N)C1C=CC=CC1=N (barrier 167 kJ/mol, reaction energy 106 kJ/mol)
- dimethylamine → C#N.CN(C)P(C)C (barrier 150 kJ/mol, reaction energy 12 kJ/mol)
- acetic acid → CC(=O)OC(=N)P(C)C (barrier 111 kJ/mol, reaction energy 17 kJ/mol)
- dimethylborane → CB(C)CP(C)C#N.[H][H] (barrier 121 kJ/mol, reaction energy 2 kJ/mol)
- methanethiol → CSC(=N)P(C)C (barrier 194 kJ/mol, reaction energy -27 kJ/mol)
- methanol → COC(=N)P(C)C (barrier 220 kJ/mol, reaction energy -31 kJ/mol)
- imidazole → CP(C)C(=N)C1C=NC=N1 (barrier 184 kJ/mol, reaction energy 60 kJ/mol)